Isomers, calculated energies in kcal/mol (electronic energies, gas phase; best shapes found; ±0.6 kcal/mol)

C=C/C=C(/C)C=C=O < C=C/C=C(\C)C=C=O < C[C@]12C=C[C@H]1C(=O)C2 < CC1(C=C=O)C=CC1 < C[C@]12C=C[C@H]1[C@H]2C=O
0.0, 2.4, 14.1, 16.2, 33.3

---

ClC1CC=CO1 < ClC1C=COC1 < O=CC/C=C\Cl < O=C[C@H]1C[C@@H]1Cl
0.0, 1.4, 3.9, 9.2

---

CC1(CO)N=CSCN1 < C=NC(C)(CO)NC=S < C=C(CO)NCSC=N < C=[NH+]C(C)(CO)/N=C\[S-]
0.0, 10.4, 21.1, 30.5

---

C=C/N=C/C(=N)CC < C=C/N=C\C(N)=C\C < CC/C(N)=C1/CC=N1 < C=CN=C=C(N)CC < C/C=N\[C]C(=N)CC < C=C/N=C(\[C]N)CC
0.0, 7.2, 12.6, 20.7, 29.1, 37.4